Calculated reactions, lowest barriers found (gas phase, electronic energies; reactants and products apart; closed-shell steps only; from a machine-learned potential)

Start: O[C@H]1[C@@H]2C[C@H](Br)[C@H]12

| product | reaction energy (kJ/mol) | barrier (kJ/mol) |
|---|---|---|
| C=CC(O)/C=C/Br | -37 ± 2 | 206 ± 2 |
| O=C[C@@H]1C[C@H](Br)C1 | -82 ± 2 | 260 ± 2 |
| O=C[C@@H]1CC[C@@H]1Br | -79 ± 2 | 271 ± 2 |


Start: C=C1CPSS1.FC1C=CSC1

| product | reaction energy (kJ/mol) | barrier (kJ/mol) |
|---|---|---|
| F[C@H]1CS[C@@H](CC2=CPSS2)C1 | -103 ± 4 | 129 ± 4 |


Start: C=C(N=N)[C@]1(C)CN=C[C@@H]1O

| product | reaction energy (kJ/mol) | barrier (kJ/mol) |
|---|---|---|
| C/C(C/N=C\C=O)=C(/C)N=N | 64 ± 3 | 173 ± 3 |
| C=C1NN[C@H]2N=C[C@]1(C)[C@H]2O | -58 ± 3 | 198 ± 3 |
| C=C1[N-][NH2+][C@@H]2N=C[C@H](O)[C@]12C | 35 ± 3 | 247 ± 3 |
| C.C=C=C1CN=CC1O.N#N | -94 ± 3 | 311 ± 3 |
| C=C(N=N)C(C)C/N=C\C=O | 53 ± 3 | 386 ± 3 |


Start: C=NN[C@H](C)[C@@](C)(Cl)CS

| product | reaction energy (kJ/mol) | barrier (kJ/mol) |
|---|---|---|
| C=NNC(C)C(=C)CS.Cl | 94 ± 3 | 227 ± 3 |
| C=CC(C)(Cl)CS.CN=N | 104 ± 3 | 263 ± 3 |
| C/N=N/[C@H](C)[C@@](C)(Cl)CS | -1 ± 3 | 272 ± 3 |
| C=NC.CC(Cl)(C=N)CS | 30 ± 3 | 442 ± 9 |


Start: C=C(N)C(S)Cl.O=C1C(F)=C1Cl

| product | reaction energy (kJ/mol) | barrier (kJ/mol) |
|---|---|---|
| N[C@]1([C@H](S)Cl)C[C@]1(Cl)C(F)=C=O | -123 ± 4 | 73 ± 4 |
| C=C(N[C@]1(F)C(O)=C1Cl)[C@H](S)Cl | -42 ± 4 | 128 ± 4 |
| N=C(C[C@]1(Cl)C(=O)[C@H]1F)[C@@H](S)Cl | -87 ± 4 | 146 ± 4 |
| C=C(N[C@]1(O)C(F)=C1Cl)[C@@H](S)Cl | -15 ± 4 | 168 ± 4 |


Start: C/N=C(/C)C=N.CB1C=C(O)C1

| product | reaction energy (kJ/mol) | barrier (kJ/mol) |
|---|---|---|
| C/N=C(/C)C1CC(O)=CB(C)N1 | -299 ± 4 | 72 ± 4 |


Start: C#CC(C)(Cl)C(=C)S

| product | reaction energy (kJ/mol) | barrier (kJ/mol) |
|---|---|---|
| C#CC(=C)C(=C)S.Cl | 50 ± 2 | 194 ± 3 |
| C=C(S)C(C)=C=CCl | -23 ± 2 | 200 ± 2 |
| C=C=C(C)Cl.C=C=S | 89 ± 2 | 207 ± 2 |
| C#CC(C)(Cl)C(C)=S | -14 ± 2 | 242 ± 2 |
| C=C1SC(=C)C1(C)Cl | -94 ± 2 | 259 ± 9 |
| C#CS.C=C=C(C)Cl | 155 ± 2 | 294 ± 2 |


Start: C/C=C1\C(C)CCN1C

| product | reaction energy (kJ/mol) | barrier (kJ/mol) |
|---|---|---|
| C/C=C1\[C-](C)CC[NH+]1C | 240 ± 3 | 334 ± 3 |
| C=NCCC(C)/C=C\C | 70 ± 3 | 412 ± 9 |
| CC#CN(C)CCCC | 153 ± 3 | 462 ± 9 |